Calculated barriers for different R in [R]C(=O)CCC(=O)C#N (gas phase, electronic energies; lowest routes found; machine-learned potential, ±0.7 kcal/mol)

R = methylthio: CSC(=O)CCC(=O)C#N → CSC1=CCC(O)(C#N)O1

| R | barrier relative to R = H (kcal/mol) | reaction energy (kcal/mol) |
|---|---|---|
| 4-fluorophenyl | -0.4 | 6.4 |
| H | 0.0 | 4.4 |
| fluoromethyl | 0.5 | 6.8 |
| methoxymethyl | 2.7 | 6.4 |
| methylthio | 3.9 | 15.9 |
(R = H: 47.7 kcal/mol)